[1,3] hydrogen shift, calculated (gas phase, electronic energies; closed-shell steps only; machine-learned potential)

(barrier, reaction energy; kcal/mol)
BC#C[C@@H](C)[C@H](S)NSC | BC#C[C@@H](C)[C@H]([S-])[NH2+]SC | 38 ± 1 | 28 ± 1
CC1=CCNC1=O | CC1=CCN=C1O | 53 ± 1 | 11 ± 1
C=C(S)/C(=N/N)[SiH2]C | C[SiH2]/C(=N\N)C(C)=S | 54 ± 1 | -7 ± 1
CNB(CC=O)OCN | CNB(/C=C\O)OCN | 64 ± 1 | 6 ± 1
C=C(N)C(NC)SC(C)(C)F | CNC(SC(C)(C)F)C(C)=N | 67 ± 1 | -2 ± 1
COC(Cl)N=O | CO/C(Cl)=N/O | 69 ± 2 | -20 ± 1
C=C(C)SC(C)C(C)=O | C=C(C)SC(C)C(=C)O | 73 ± 1 | 12 ± 1
CC(=O)[C@@]1(O)NC[Si@@H](C)N1 | C=C(O)[C@@]1(O)NC[Si@@H](C)N1 | 74 ± 1 | 15 ± 1
CN1C=C(O)C(=O)C1 | Cn1cc(O)c(O)c1 | 74 ± 1 | 3 ± 1
C/C=C1\CC(=O)C(C)N1C | C/C=C1\C=C(O)C(C)N1C | 75 ± 1 | 8 ± 1